Substituent effects on [R]c1cc(Cl)n[nH]1 ([1,5] hydrogen shift), computed (gas phase, electronic energies; closed-shell steps only; lowest routes found; ±0.6 kcal/mol)

R = cyclobutyl: Clc1cc(C2CCC2)[nH]n1 → ClC1=CC(C2CCC2)N=N1

R,barrier / kcal/mol,reaction energy / kcal/mol
cyclobutyl,53.9,28.2
allyl,56.2,29.2
isopropyl,54.1,28.0
fluoro,57.4,28.9
propynyl,57.6,33.9
H,54.5,27.1